Isomers, calculated energies in kcal/mol (gas phase, electronic energies; best shapes found; machine-learned potential, ±0.6 kcal/mol)

COC1=CNCNN1  0.0
C=NNC(C=N)OC  5.4
C/N=N/C(C=N)OC  7.1

CC/C=C/C1=CCC(C)=N1  0.0
C=C1CCC(/C=C/CC)=N1  1.7
C=C=NC(=C\C)/C=C/CC  32.5

C[C@@H](O)C[C@H](C=N)[SiH2]N  0.0
CC(CC[SiH2]C=N)ON  69.0
C[C@H](C[C@H]1[SiH2][C@H]1N)ON  86.3

O=C1NCCC1(F)S  0.0
OC1=NCCC1(F)S  12.1
CCNC(=O)C(F)=S  12.6
O=C1[NH2+]CCC1(F)[S-]  37.7